Hydrogen shift, calculated barrier (gas phase, electronic energies; closed-shell steps only)

barrier in eV
- CC1=CC(=O)CN1 → CC1=[NH+]C=C([O-])C1: 2.64 ± 0.03
- CC(O)B1COCP1 → CC(O)[B-]1=PC[OH+]C1: 1.85 ± 0.02
- C=C1[C@H](/C=C/C)[C@H](C)CN1C → C=C1[C-](/C=C/C)C(C)C[NH+]1C: 3.43 ± 0.03
- C[C@H]1[C@@H](N)N[C@H](F)CCN1C → C[C-]1[C@@H](N)[NH2+][C@H](F)CCN1C: 3.45 ± 0.03
- N=C1BSC1 → N=C1[BH2-][S+]=C1: 2.89 ± 0.02
- COCC1CCCN1 → COCC1C[CH-]C[NH2+]1: 3.32 ± 0.02